Isomers by computed energy, kcal/mol (gas phase, no zero-point energy; best shapes found; ±0.6 kcal/mol)

isomer,energy
C=C1C[SiH2]CN1N,0
C=[SiH]C/C(C)=N/N,17
C=C1[CH-][SiH2]C[NH+]1N,41

isomer,energy
CC(F)C(=C=O)N(C)C,0
C=C(O)/C(=C/F)N(C)C,2
CN(C)C1=C(O)CC1F,5
C[N+](C)=C1[C@@H](F)C[C@H]1[O-],36

isomer,energy
CC(/C=C/S)/N=N/S,0
C=CC(CS)/N=N/S,2
C[C@H]1[C@H](CS)N1N=S,17
CC1C2CS[NH+]([S-])N12,28

isomer,energy
C[C@H](SC#N)[C@]1(O)CCNC1,0
C[C@H](S)[C@]1(OC#N)CCNC1,13
C[C@H](S)[C@@]12CN[C@@H](C1)N[C]O2,26
C[C@H](S)[C@]12CCN(C1)N[C]O2,47

isomer,energy
CC1(C)COCC(S)C1,0
CC[C@]1(C)C[C@@H](S)CO1,2
CC(S)CC(C)(C)C=O,4
CC(C)(CO)CC1CS1,12
COCC(C)(C)CC=S,22

isomer,energy
CCSCC(N)(C#N)CC,0
CCSCC(C)(C#N)CN,0
CCSCC1(C)CNC1=N,15
CCSCC1(C)[C]NNC1,58